Loss of formaldehyde, calculated barrier and reaction energy (electronic energies, gas phase; products apart; closed-shell steps only; from a machine-learned potential)

(barrier, reaction energy; kcal/mol)
C[C@@H](NCO)[C@H](O)F | C=O.C[C@@H](N)[C@H](O)F | 43.0 ± 0.6 | 15.1 ± 0.6
CC(C)(/C=C\CCO)CO | C=O.CC(C)=CCCCO | 47.0 ± 0.4 | 16.5 ± 0.4
O=C1COC1CO | C=O.OC1=COC1 | 47.8 ± 0.3 | 41.9 ± 0.3
COC(C)/C(=C/S)CS | C=O.CC=C(CS)CS | 51.6 ± 0.7 | 13.8 ± 0.6
N/N=C1\CCCC12COC2 | C=O.NN1CC2=C1CCC2 | 73.7 ± 0.7 | 47.2 ± 0.7
C[C@@H](C=O)[C@]12C[C@H]1C2 | C=C[C@]12C[C@H]1C2.C=O | 81.8 ± 0.4 | 30.1 ± 0.3